Isomers, calculated energies in eV (gas phase, no zero-point energy; best shapes found)

C[C@@H]1CCC[C@@H](O)C1=O  0.00
CCC(C)C(=O)C(C)=O  0.39 ± 0.02
CC/C(C)=C(\O)C(C)=O  0.57 ± 0.02
C=C(O)C(=O)C(C)CC  0.59 ± 0.02
C[C@@H]1C(=O)[C@@](C)(O)[C@@H]1C  0.96 ± 0.02
C=C(O)/C(O)=C(\C)CC  1.22 ± 0.02
C=C(O)[C@@]1(O)C[C@H]1CC  1.64 ± 0.02
C=C1O[C@@]1(O)[C@@H](C)CC  1.94 ± 0.02
CC[C@@H](C)[C@]1(O)CC1=O  2.04 ± 0.02

---

CC/N=C(/C)CC  0.00
C=C(CC)NCC  0.11 ± 0.02
C=C([CH-]C)[NH2+]CC  2.65 ± 0.02

---

O=NC1=CCC2=C1C2  0.00
O=NC1=C2CC2=CC1  0.02 ± 0.09
O=NC1C=CC2=C1C2  0.21 ± 0.09

---

C/C=C1/CCOC=C1Cl  0.00
C=CC1=C(Cl)COCC1  0.01 ± 0.03
C=C/C(=C/C)C(Cl)C=O  0.28 ± 0.03
C[C@@H]1C2=C(Cl)[C@H]1OCC2  2.33 ± 0.03

---

CC1(O)CC/C(=N\SN)C1  0.00
CC/C(CC(C)=O)=N\SN  0.21 ± 0.03
CC1(O)C=C(NSN)CC1  0.21 ± 0.03
C=C(O)CCC(=C)NSN  0.91 ± 0.03

---

CN1CCSC1N  0.00
C=CN(C)C(N)S  0.64 ± 0.02
C/C=[N+](/C)C(N)[S-]  1.18 ± 0.02